Isomers, calculated energies in kcal/mol (gas phase, no zero-point energy; best shapes found)

isomer,energy
CC1OCP1C(N)=O,0
CC1OCP1C(=N)O,11 ± 1
C=[PH](C(C)=O)C(N)=O,18 ± 1

isomer,energy
CCSCC(=O)SC,0
CCSCC(=S)OC,13 ± 1
CCS/C=C(\O)SC,14 ± 1
CS[C@]1(O)CS[C@H]1C,15 ± 1
CCS/C=C(/O)SC,20 ± 1

isomer,energy
C=C/C(F)=C(/F)C(O)(Br)CP,0
OC/C=C(\F)[C@H](F)[C@@]1(Br)CP1,3 ± 1
OC/C=C(F)/C(F)=C(\Br)CP,6 ± 1
OC[C@H]1C(F)=C(F)[C@]1(Br)CP,10 ± 1

isomer,energy
C[C@H]1C[Si@@]2(NS2)[C@@H](C)O1,0
C[C@H]1C/[Si](=N\S)[C@@H](C)O1,27 ± 2
C[C@H]1C[Si@H](N=S)[C@@H](C)O1,30 ± 2
C=C[Si@H](C[C@H](C)O)N=S,37 ± 2
C=CC[Si@H](N=S)[C@@H](C)O,41 ± 2
CC1=[O+][C@H](C)[Si@@H](N[S-])C1,43 ± 2
C=COC(C)C/[SiH]=N/S,46 ± 2

isomer,energy
CC(=O)OCC=N,0
CC(=O)O/C=C/N,3 ± 1
C=C1OCC(N)O1,14 ± 1
C=C(O)O/C=C/N,29 ± 1
C[C@]12O[C@H](N)[C@H]1O2,41 ± 1

isomer,energy
CC(C)(C)CC=N,0
CC(C)(C)/C=C/N,2 ± 1
CC(C)(C)/[C-]=C/[NH3+],70 ± 1